Computed reactions, easiest found (electronic energies, gas phase; products apart; closed-shell steps only)

reactant: C=N/C(=N\N)C(=O)Br
product: C/N=C(\N=N)C(=O)Br
reaction energy: +15.0 ± 0.6 kcal/mol
barrier: 38.5 ± 0.6 kcal/mol

---

reactant: C[C@@H]1C[C@H](C=O)/C1=C/N=N
product: CC1=C([CH-][NH+]=N)C(C=O)C1
reaction energy: +11.0 ± 0.7 kcal/mol
barrier: 55.2 ± 0.7 kcal/mol

reactant: C[C@@H]1C[C@H](C=O)/C1=C/N=N
product: C=C1[C@H](C)C[C@@H]1C=O.N#N
reaction energy: -49.9 ± 0.7 kcal/mol
barrier: 76.9 ± 2.1 kcal/mol